Substituent effects on [R]C1COC(=O)C1 ([1,3] hydrogen shift), computed (electronic energies, gas phase; closed-shell steps only; lowest routes found; machine-learned potential, ±2 kJ/mol)

R = acetoxy: CC(=O)OC1COC(=O)C1 → CC(=O)OC1C=C(O)OC1

R,barrier / kJ/mol,reaction energy / kJ/mol
carboxy,327,96
bromo,324,83
acetoxy,327,90
aminomethyl,326,102
fluoro,323,85
chloro,325,86
amino,335,95
mercapto,332,93
2-hydroxyethyl,334,110
dimethylamino,329,99
carbamoyl,336,94